Partners for COCCl: lowest calculated barriers found (gas phase, no zero-point energy; relative to the pair in contact; products in contact; from a machine-learned potential, ±0.5 kcal/mol)

| partner | products | barrier (kcal/mol) | reaction energy (kcal/mol) |
|---|---|---|---|
| acetylium | C=[O+]C.CC(=O)Cl | 0.5 | -4.7 |
| cyanomethanide | COCCC#N.[Cl-] | 6.9 | -50.8 |
| fluoride | COCF.[Cl-] | 8.1 | -26.3 |
| acetate | COCOC(C)=O.[Cl-] | 8.5 | -13.5 |
| azide ion | COCN=[N+]=[N-].[Cl-] | 11.9 | -12.2 |
| borohydride | B.COC.[Cl-] | 16.7 | -7.8 |
| tert-butyl cation | CC(C)C[O+](C)CCl | 16.7 | -5.6 |
| methaniminium | COC[NH2+]CCl | 24.6 | -2.9 |
| nitronium | CO[N+](=O)OCCl | 32.6 | 2.7 |